Calculated reactions (gas phase, electronic energies; relative to separate molecules; closed-shell steps only)

reactant: C=C[C:1]1=[C-][O+]=C(C)[CH:2]1P
product: C=C[CH:1]1[C]OC(C)=[C:2]1P
bonds: broken C2–H3; formed C1–H3
barrier: 103 ± 3 kJ/mol

reactant: C=C[C:1]1=[C-][O+]=C(C)[CH:2]1P
product: C=C[C:1]#CO/C(C)=[CH:2]\P
bonds: broken C1–C2
barrier: 146 ± 3 kJ/mol

reactant: C=CC1=[C-:1][O+]=[C:2](C)C1[PH2:3]
product: C=CC1=[CH:1]O[C@@:2]2(C)[C@@H]1[PH:3]2
bonds: broken P3–H4; formed C1–H4, C2–P3
barrier: 167 ± 3 kJ/mol

reactant: C=C[C:1]1=[C-][O+]=C([CH3:2])C1P
product: C=C[C@@H:1]1[C]OC(=[CH2:2])[C@@H]1P
bonds: broken C2–H3; formed C1–H3
barrier: 252 ± 3 kJ/mol

reactant: N/[C:4](F)=C/C#[CH:3].O/C=C(/F)[C:2]#[N:1]
product: N[C:4]1(F)C=C=[CH:3][C:2](/C(F)=C\O)=[N:1]1
bonds: formed N1–C4, C2–C3
barrier: 136 ± 4 kJ/mol

reactant: C#C/[CH:3]=C(\F)[NH2:4].O/C=C(/F)[C:2]#[N:1]
product: C#C[CH:3](C(F)=[NH:4])[C:2](/C(F)=C\O)=[NH:1]
bonds: broken N4–H5; formed N1–H5, C2–C3
barrier: 139 ± 4 kJ/mol

reactant: CC[PH:1][C@@:2]1([OH:3])CC=C[C@@H]1C
product: CC1C=CC[C:2]1=[O:3].CC[PH2:1]
bonds: broken P1–C2, O3–H4; formed P1–H4
barrier: 323 ± 3 kJ/mol

reactant: CCP[C@:1]1([OH:2])[C@@H](C)C=C[CH2:3]1
product: CCP[C:1](C(C)/C=C\[CH3:3])=[O:2]
bonds: broken C1–C3, O2–H4; formed C3–H4
barrier: 351 ± 3 kJ/mol

reactant: CCP[C@@:1]1([OH:2])CC=C[C@@H:3]1C
product: CCP[C:1](C/C=C\[CH2:3]C)=[O:2]
bonds: broken C1–C3, O2–H4; formed C3–H4
barrier: 354 ± 3 kJ/mol

reactant: CC(=C(C=[O:2])CO)[CH3:1]
product: CC(/C(=C\[OH:2])CO)=[CH2:1]
bonds: broken C1–H3; formed O2–H3
barrier: 144 ± 1 kJ/mol

reactant: CC(C)=[C:1](C=[O:2])[CH2:3][OH:4]
product: CC(C)=[C:1]=C[OH:2].[CH2:3]=[O:4]
bonds: broken C1–C3, O4–H5; formed O2–H5
barrier: 225 ± 1 kJ/mol

reactant: CC(=C(C=O)[CH2:2][OH:3])[CH3:1]
product: CC(C(C=O)=[CH2:2])=[CH2:1].[OH2:3]
bonds: broken C1–H4, C2–O3; formed O3–H4
barrier: 304 ± 2 kJ/mol

reactant: C[C:1](C)=[C:2](C=O)C[OH:3]
product: C[CH:1](C)[C:2]1(C=O)C[O:3]1
bonds: broken O3–H4; formed C1–H4, C2–O3
barrier: 324 ± 2 kJ/mol

reactant: CC(C)=[C:1](C=O)[CH2:2][OH:3]
product: CC(C)=[CH:1]C=O.[CH2:2]=[O:3]
bonds: broken C1–C2, O3–H4; formed C1–H4
barrier: 376 ± 1 kJ/mol

reactant: F[C@H](Cl)[C@@:2]1([OH:1])CCOC[O:3]1
product: FC(Cl)[C:2](CCOC[OH:3])=[O:1]
bonds: broken O1–H4, C2–O3; formed O3–H4
barrier: 204 ± 3 kJ/mol

reactant: O[C@:1]1([C@H:2](F)[Cl:3])CCOC[O:4]1
product: O[C@:1]1([Cl:3])CCOC[O:4][C@@H:2]1F
bonds: broken C1–O4, C2–Cl3; formed C1–Cl3, C2–O4
barrier: 286 ± 3 kJ/mol

reactant: O[C@:1]1([C@H:2](F)Cl)CCOC[O:3]1
product: O/[C:1](CCOC[OH:3])=[C:2](\F)Cl
bonds: broken C1–O3, C2–H4; formed O3–H4
barrier: 303 ± 3 kJ/mol

reactant: F[C@H:3](Cl)[C@@:2]1([OH:1])CCOCO1
product: F/[C:3](Cl)=[C:2]1\CCOCO1.[OH2:1]
bonds: broken O1–C2, C3–H4; formed O1–H4
barrier: 308 ± 3 kJ/mol

reactant: O[C@:1]1([C@H](F)Cl)[CH2:2]COC[O:3]1
product: O/[C:1](C(F)Cl)=[CH:2]\COC[OH:3]
bonds: broken C1–O3, C2–H4; formed O3–H4
barrier: 341 ± 3 kJ/mol

reactant: CC([CH:3](C(=S)CS)[O:2][CH3:1])=[NH:4]
product: C/C(=[CH:3]\C(=S)CS)[NH2:4].[CH2:1]=[O:2]
bonds: broken C1–H5, O2–C3; formed N4–H5
barrier: 246 ± 3 kJ/mol

reactant: CO[CH:1](C(CS)=[S:4])[C:2](=N)[CH3:3]
product: CO/[CH:1]=C(/CS)[SH:4].N=[C:2]=[CH2:3]
bonds: broken C1–C2, C3–H5; formed S4–H5
barrier: 247 ± 3 kJ/mol

reactant: COC(C(=S)[CH2:2]S)C(C)=[NH:1]
product: COC(C(C)=[NH2+:1])/C([S-])=[CH:2]\S
bonds: broken C2–H3; formed N1–H3
barrier: 252 ± 3 kJ/mol

reactant: COC(C(=[S:3])[CH2:4]S)[C:1](C)=[NH:2]
product: CO[C@H]1/C(=[CH:4]\S)[S:3][NH:2][C@@H:1]1C
bonds: broken C4–H5; formed C1–H5, N2–S3
barrier: 297 ± 9 kJ/mol

reactant: COC(C(=S)CS)C([CH3:1])=[NH:2]
product: COC(C(=S)CS)C(=[CH2:1])[NH2:2]
bonds: broken C1–H3; formed N2–H3
barrier: 299 ± 3 kJ/mol

reactant: COC(C(=S)CS)[C:1]([CH3:2])=[NH:3]
product: COC(C(=S)CS)[C:1]#[N:3].[CH4:2]
bonds: broken C1–C2, N3–H4; formed C2–H4
barrier: 435 ± 3 kJ/mol

reactant: CC[N:1](C)[CH:2](Br)[OH:3]
product: Br[CH:2]=[O:3].CC[NH:1]C
bonds: broken N1–C2, O3–H4; formed N1–H4
barrier: 160 ± 2 kJ/mol

reactant: C[CH2:1][N:2](C)[CH:3](O)[Br:4]
product: C/[N:2]=[CH:3]/O.C[CH2:1][Br:4]
bonds: broken C1–N2, C3–Br4; formed C1–Br4
barrier: 280 ± 2 kJ/mol

reactant: CC[N:1]([CH3:2])[CH:3](O)[Br:4]
product: CC[N:1]([CH:3](O)[CH3:2])[Br:4]
bonds: broken N1–C2, C3–Br4; formed N1–Br4, C2–C3
barrier: 326 ± 2 kJ/mol

reactant: C[N:3](C(O)Br)[CH2:2][CH3:1]
product: C[NH:3]C(O)Br.[CH2:1]=[CH2:2]
bonds: broken C1–H4, C2–N3; formed N3–H4
barrier: 339 ± 2 kJ/mol

reactant: CN(C[CH3:1])[CH:2](O)[Br:3]
product: CN(C[CH2:1][Br:3])[CH2:2]O
bonds: broken C1–H4, C2–Br3; formed C1–Br3, C2–H4
barrier: 355 ± 2 kJ/mol

reactant: C[C@@H](F)[C@H:1]([NH2:2])[N:3](C)N
product: CC(F)[CH:1]=[NH:2].C[NH:3]N
bonds: broken C1–N3, N2–H4; formed N3–H4
barrier: 250 ± 2 kJ/mol

reactant: CN(N)[C@@H](N)[C@@H:2]([CH3:1])[F:3]
product: CN(N)C(N)[CH:2]=[CH2:1].[FH:3]
bonds: broken C1–H4, C2–F3; formed F3–H4
barrier: 253 ± 2 kJ/mol

reactant: C[C@@H](F)[C@H:1](N)N(C)[NH2:2]
product: CC(F)[C-:1](N)N(C)[NH3+:2]
bonds: broken C1–H3; formed N2–H3
barrier: 290 ± 2 kJ/mol

reactant: CN(N)[C@@H:3](N)[C@@H:1](C)[F:2]
product: CN(N)/[C:3](N)=[CH:1]\C.[FH:2]
bonds: broken C1–F2, C3–H4; formed F2–H4
barrier: 299 ± 2 kJ/mol

reactant: C=C(C)CC(=[O:1])[C:2](=O)[CH2:3][OH:4]
product: C=C(C)CC([OH:1])=[C:2]=O.[CH2:3]=[O:4]
bonds: broken C2–C3, O4–H5; formed O1–H5
barrier: 233 ± 2 kJ/mol

reactant: C=C(C)CC(=O)C(=[O:1])[CH2:2]O
product: C=C(C)CC(=O)/C([OH:1])=[CH:2]\O
bonds: broken C2–H3; formed O1–H3
barrier: 297 ± 2 kJ/mol

reactant: C[C:2](CC(=O)C(=O)C[OH:3])=[CH2:1]
product: C[CH:2]1CC(=O)C(=O)C[O:3][CH2:1]1
bonds: broken O3–H4; formed C1–O3, C2–H4
barrier: 298 ± 2 kJ/mol

reactant: C=C(C)CC(=O)[C:1](=O)[CH2:2][OH:3]
product: C=C(C)CC(=O)[CH:1]=O.[CH2:2]=[O:3]
bonds: broken C1–C2, O3–H4; formed C1–H4
barrier: 457 ± 2 kJ/mol

reactant: C#C[C:1](Cl)=[CH2:2].N[C:3]1=N[S:4]1
product: C#C[C:1]1(Cl)[CH2:2][C:3](N)=N[S:4]1
bonds: broken C3–S4; formed C1–S4, C2–C3
barrier: 94 ± 3 kJ/mol

reactant: C=C(Cl)[C:2]#[CH:1].S1C([NH2:3])=[N:4]1
product: C=C(Cl)/[CH:2]=[CH:1]/[N:4]1SC1=[NH:3]
bonds: broken N3–H5; formed C1–N4, C2–H5
barrier: 168 ± 3 kJ/mol

reactant: CON(C)[C:1]1(Br)C(C(=[O:3])[PH2:4])=[N:2]1
product: CON(C)[C:1]1(Br)C(=[NH:2])C(=[PH:4])[O:3]1
bonds: broken C1–N2, P4–H5; formed C1–O3, N2–H5
barrier: 128 ± 3 kJ/mol

reactant: CON(C)C1(Br)N=C1C(=[O:1])[PH2:2]
product: CON(C)C1(Br)N=C1C([OH:1])=[PH:2]
bonds: broken P2–H3; formed O1–H3
barrier: 210 ± 3 kJ/mol

reactant: C[O:1][N:2](C1(Br)N=C1C(=O)P)[CH3:3]
product: C[OH:1].O=C(P)C1=NC1(Br)[N:2]=[CH2:3]
bonds: broken O1–N2, C3–H4; formed O1–H4
barrier: 251 ± 3 kJ/mol

reactant: C=[C:2]1C[B:3]1C.CC(O)(F)[CH2:1]O
product: C=[CH:2]C[B:3](C)[C@@H:1](O)[C@](C)(O)F
bonds: broken C1–H4, C2–B3; formed C1–B3, H4–C2
barrier: 106 ± 3 kJ/mol

reactant: CB1C[C:4]1=[CH2:3].CC(O)(F)[CH2:1][OH:2]
product: CB1C[C@@:4]1([CH2:1][C@](C)(O)F)[CH2:3][OH:2]
bonds: broken C1–O2; formed C1–C4, O2–C3
barrier: 315 ± 3 kJ/mol